Lowest calculated barriers found (gas phase, electronic energies; products apart; closed-shell steps only; from a machine-learned potential)

C=C(C)[C@H](C)[C@H](C)OP

| product | barrier (kcal/mol) | reaction energy (kcal/mol) | kind |
|---|---|---|---|
| C[C@@H]1OPC(C)(C)[C@@H]1C | 50.1 ± 0.7 | -21.7 ± 0.6 |  |
| C[C@H]1[C@@H](C)CPO[C@H]1C | 63.9 ± 0.7 | -25.0 ± 0.6 |  |
| C=C(C)/C(C)=C\C.OP | 65.2 ± 0.6 | +15.8 ± 0.6 |  |
| C=CC(C)C(=C)C.OP | 66.1 ± 0.6 | +19.2 ± 0.6 |  |
| C=C(C)C(C)C(C)=O.P | 78.7 ± 0.6 | +14.6 ± 0.6 |  |

O=C(Br)C1(F)CC1

| product | barrier (kcal/mol) | reaction energy (kcal/mol) | kind |
|---|---|---|---|
| C=C(F)CBr.[C-]#[O+] | 63.3 ± 0.5 | +0.3 ± 0.5 | loss of carbon monoxide |
| O=C=C(F)CCBr | 77.5 ± 0.5 | +14.4 ± 0.5 |  |
| O[C@]1(Br)[C@@H]2C[C@@]21F | 81.8 ± 0.5 | +41.0 ± 0.5 |  |
| F.O=C(Br)C1=CC1 | 85.0 ± 0.5 | +37.0 ± 0.5 | loss of hydrogen fluoride |
| FC1(Br)CC1.[C-]#[O+] | 86.4 ± 2.1 | +12.4 ± 0.5 | loss of carbon monoxide |

C=CC(F)(CC)OCC

| product | barrier (kcal/mol) | reaction energy (kcal/mol) | kind |
|---|---|---|---|
| C=C/C(=C/C)OCC.F | 51.7 ± 0.6 | +17.2 ± 0.6 | loss of hydrogen fluoride |
| C/C=C(\F)CC.CC=O | 52.1 ± 0.6 | +9.9 ± 0.6 | loss of acetaldehyde |
| C/C=C(/F)CC.CC=O | 53.9 ± 0.6 | +11.2 ± 0.6 | loss of acetaldehyde |
| C=C=C(CC)OCC.F | 56.8 ± 0.6 | +31.0 ± 0.6 | loss of hydrogen fluoride |
| C/C=C(\F)OCC.C=C | 65.0 ± 0.6 | +29.1 ± 0.6 | loss of ethylene |
| CCOC/C=C(\F)CC | 76.5 ± 0.7 | +9.4 ± 0.6 | [1,3] shift of a group |

CCCC#COC(=S)N(C)O

| product | barrier (kcal/mol) | reaction energy (kcal/mol) | kind |
|---|---|---|---|
| CCCC=C=O.CN([O-])C#[S+] | 42.1 ± 0.8 | +19.2 ± 0.8 |  |
| C=C.C=C=COC(=S)N(C)O | 64.8 ± 0.8 | +21.3 ± 0.8 | loss of ethylene |
| C=NC(=S)OC#CCCC.O | 74.9 ± 0.8 | -12.7 ± 0.8 | loss of water |

C=C(O)[C@](N)(CN)[C@H](C)O

| product | barrier (kcal/mol) | reaction energy (kcal/mol) | kind |
|---|---|---|---|
| CC(=O)[C@](N)(CN)[C@H](C)O | 59.6 ± 0.7 | -9.7 ± 0.7 |  |
| C=C(O)C(N)CN.CC=O | 82.4 ± 0.7 | +18.7 ± 0.7 | loss of acetaldehyde |
| C=C(O)/C(CN)=C(/C)O.N | 82.9 ± 2.1 | +12.3 ± 0.7 | loss of ammonia |
| C.C=C(O)C(N)(C=O)CN | 94.8 ± 0.7 | +12.2 ± 0.7 | loss of methane |
| C[C@H](O)[C@@]1(N)CNC[C@@H]1O | 114.8 ± 0.7 | -4.5 ± 0.7 |  |

NC1=C2[C@H](CO1)[C@@H]2F

| product | barrier (kcal/mol) | reaction energy (kcal/mol) | kind |
|---|---|---|---|
| C=C/C(=C/F)C(N)=O | 21.2 ± 0.6 | -49.3 ± 0.6 |  |
| N=C1OC[C@@H]2[C@H](F)[C@H]12 | 36.7 ± 0.6 | -35.5 ± 0.6 | [1,3] hydrogen shift |
| N=C=C1[C@H](CO)[C@@H]1F | 60.4 ± 0.6 | +4.4 ± 0.6 |  |